[R]C=O with cyclopentadiene (addition): calculated barriers against R (gas phase, electronic energies; relative to separate molecules; closed-shell steps only; lowest routes found)

R = methoxymethyl: C1=CCC=C1.COCC=O → COCCOC1C=CC=C1

barrier, reaction energy (kJ/mol)
trifluoromethyl: 162 ± 3, -39 ± 3
difluoromethyl: 169 ± 3, -27 ± 3
H: 182 ± 1, -23 ± 1
methoxymethyl: 188 ± 2, -4 ± 2
oxiranyl: 190 ± 2, 0 ± 2
propynyl: 195 ± 2, -1 ± 2
dihydroxyboryl: 196 ± 3, -14 ± 3
chloro: 200 ± 3, 13 ± 2
allyl: 203 ± 2, 0 ± 2
2-hydroxyethyl: 219 ± 2, 6 ± 2
methoxy: 266 ± 2, 66 ± 2